Addition: 4 computed examples (gas phase, electronic energies; relative to separate molecules)

barrier, reaction energy in kcal/mol
CN1[C@@H]2B[C@@H]21.NC(=O)N=O → CN1C2[BH-]([NH2+]C(=O)N=O)C21: 9.8 ± 2.1, -10.0 ± 2.3
CC(Cl)N=S.ON=C1SS1 → CC(Cl)NSC1(N=O)SS1: 17.3 ± 2.1, -31.1 ± 2.1
C=CCCO.CCNC(=N)N → CC/N=C(/N)NC(C)CCO: 40.8 ± 0.8, -15.4 ± 0.8
Cn1ccc(=O)o1.S=CC1=NCC1 → CN1C[C@@H]([C@]2(C=S)CC=N2)C(=O)O1: 41.0 ± 0.9, -10.6 ± 0.9